Easiest reactions found, calculated (electronic energies, gas phase; relative to separate molecules; products apart, ions in contact; closed-shell steps only)

Reactions of C=CO[C@@H]1CCCC[C@@H]1N

| product | barrier (kcal/mol) | reaction energy (kcal/mol) |
|---|---|---|
| CC=O.NC1C=CCCC1 | 52.1 ± 0.7 | 8.2 ± 0.7 |
| C#C.N[C@H]1CCCC[C@H]1O | 79.4 ± 0.7 | 30.8 ± 0.7 |
| C=COC(C=N)CCCC | 108.3 ± 0.7 | 17.3 ± 0.7 |
| N[C@H]1C[C@H]2CCO[C@@H]1CC2 | 115.5 ± 0.7 | -8.1 ± 0.7 |

Reactions of CC[N+](C)(C)CCN

| product | barrier (kcal/mol) | reaction energy (kcal/mol) |
|---|---|---|
| C1C[NH2+]1.CCN(C)C | 43.9 ± 0.6 | 41.7 ± 0.6 |
| CC[N+](C)(C)C(C)N | 55.2 ± 0.6 | -5.8 ± 0.6 |
| CC[NH2+]CCN(C)C | 58.4 ± 0.6 | 0.7 ± 0.6 |
| CCN(C)CC[NH2+]C | 62.2 ± 0.6 | 3.1 ± 0.6 |
| C=CN.CC[NH+](C)C | 68.0 ± 0.6 | 5.5 ± 0.6 |
| C1CN1.CC[NH+](C)C | 68.5 ± 0.6 | 16.5 ± 0.6 |

Reactions of [BH3-]/[O+]=C(/C)c1ccc(C(F)(F)F)cc1

| product | barrier (kcal/mol) | reaction energy (kcal/mol) |
|---|---|---|
| BO/C(C)=C1/C=CC(C(F)(F)F)=CC1 | 21.8 ± 1.0 | -10.1 ± 1.0 |
| CC1=[O+][BH2-][C@]12C=C[C@H](C(F)(F)F)C=C2 | 62.6 ± 1.0 | 10.3 ± 1.0 |

Reactions of CC1(OC#CF)CC=C1P

| product | barrier (kcal/mol) | reaction energy (kcal/mol) |
|---|---|---|
| CC1=C(P)C(C(F)=C=O)C1 | 19.3 ± 0.7 | -46.5 ± 0.7 |
| C=C1CC=C1P.O=C=CF | 32.2 ± 0.7 | -15.2 ± 0.7 |
| C=C/C(P)=C(\C)OC#CF | 34.3 ± 0.7 | -4.6 ± 0.7 |
| CC1=CC=C1P.O=C=CF | 46.5 ± 0.8 | 16.9 ± 0.7 |

Reactions of C=C(N)CC(=N)O

| product | barrier (kcal/mol) | reaction energy (kcal/mol) |
|---|---|---|
| C=C(C)N.N=C=O | 31.2 ± 0.5 | 4.2 ± 0.5 |
| C=C(N)CC(N)=O | 34.3 ± 0.5 | -12.9 ± 0.5 |
| C=C(C)N.N#CO | 47.6 ± 0.5 | 28.9 ± 0.5 |
| C=C1CC(N)(O)N1 | 55.8 ± 0.5 | 17.7 ± 0.5 |
| CC(=N)CC(=N)O | 65.8 ± 0.5 | -3.0 ± 0.5 |
| NC1=CC(O)NC1 | 82.9 ± 2.1 | 5.7 ± 0.5 |
| N=C1CC(N)CO1 | 88.6 ± 0.5 | -0.7 ± 0.5 |

Reactions of CC[N+](C)(C)CCO

| product | barrier (kcal/mol) | reaction energy (kcal/mol) |
|---|---|---|
| C=C[N+](C)(C)CC.O | 66.5 ± 0.6 | 8.8 ± 0.6 |
| CC[OH+]CCN(C)C | 66.6 ± 0.6 | 38.4 ± 0.6 |
| C=C.C[NH+](C)CCO | 69.6 ± 0.6 | 15.6 ± 0.6 |
| C=CO.CC[NH+](C)C | 72.5 ± 0.7 | 7.9 ± 0.6 |
| C1CO1.CC[NH+](C)C | 81.0 ± 0.6 | 20.8 ± 0.6 |

Reactions of C#CSC(C)O.C[Si](C)(C)C#N

| product | barrier (kcal/mol) | reaction energy (kcal/mol) |
|---|---|---|
| C#CSC(C)OC(=N)[Si](C)(C)C | 52.5 ± 0.8 | 4.0 ± 0.8 |
| CC(O)/C(=N\C=C=S)[Si](C)(C)C | 71.5 ± 2.2 | -1.8 ± 0.8 |
| C#CSC(C)O/N=C/[Si](C)(C)C | 82.2 ± 0.8 | 39.0 ± 0.8 |

Reactions of C=CC[C@@H](CC)[C@@H](C=C)OC

| product | barrier (kcal/mol) | reaction energy (kcal/mol) |
|---|---|---|
| C=CC.C=CC(/C=C\C)OC | 61.2 ± 0.5 | 23.5 ± 0.5 |

Reactions of CNC(N)N(C)O

| product | barrier (kcal/mol) | reaction energy (kcal/mol) |
|---|---|---|
| CN.CN(O)C=N | 53.5 ± 0.5 | 12.9 ± 0.5 |
| C/N=C/N(C)O.N | 57.4 ± 0.5 | 8.2 ± 0.5 |
| C=NC(N)NC.O | 62.1 ± 0.5 | -18.6 ± 0.5 |
| C/N=C(\N)NC.O | 66.5 ± 0.5 | -36.7 ± 0.5 |
| C/N=C(/N)NC.O | 69.5 ± 0.5 | -30.2 ± 0.5 |

Reactions of CC1(N)CNNCN1

| product | barrier (kcal/mol) | reaction energy (kcal/mol) |
|---|---|---|
| CC(=N)CNNCN | 57.5 ± 0.6 | 10.5 ± 0.6 |
| C=NNCC(C)(N)N | 58.8 ± 0.6 | 5.8 ± 0.6 |
| CC1=NCNNC1.N | 63.1 ± 0.6 | 11.3 ± 0.6 |
| C=NC(C)(N)CNN | 64.6 ± 0.6 | 15.4 ± 0.6 |
| CC1(N)C[NH2+]N[CH-]N1 | 72.7 ± 0.6 | 69.4 ± 0.6 |
| CC1(N)[CH-]N[NH2+]CN1 | 75.6 ± 0.6 | 68.5 ± 0.6 |
| C=C(N)CNNCN | 78.2 ± 0.6 | 13.2 ± 0.6 |

Reactions of OC(=S)C1NNCCS1

| product | barrier (kcal/mol) | reaction energy (kcal/mol) |
|---|---|---|
| O=C(S)C1NNCCS1 | 33.3 ± 0.6 | -1.9 ± 0.6 |
| O=C([S-])/C=[NH+]/NCCS | 44.6 ± 0.6 | 20.7 ± 0.6 |
| N=[NH+]CCS/C=C(\O)[S-] | 51.7 ± 2.1 | 38.0 ± 0.6 |
| C=CN[NH2+]C([S-])C(O)=S | 76.9 ± 0.6 | 27.3 ± 0.6 |

Reactions of CC/C(CP)=N\C(=O)S

| product | barrier (kcal/mol) | reaction energy (kcal/mol) |
|---|---|---|
| CC/C(CP)=[NH+]\C(=O)[S-] | 26.5 ± 0.6 | 7.8 ± 0.6 |
| CC/C(CP)=N\C(O)=S | 32.5 ± 0.6 | 3.0 ± 0.6 |
| C/C=C(/CP)N=C=O.S | 44.6 ± 0.6 | 12.4 ± 0.6 |
| C/C=C(\CP)N=C=O.S | 44.8 ± 0.6 | 13.9 ± 0.6 |